Computed reactant, transition state and product (gas phase, electronic energies; ±6 kJ/mol)

NOC1C/C1=N\OCF → N=C1CC1ON.O=CF

Start (Å)
N -0.1 -1.7 -3.0
O 0.6 -1.0 -1.9
C -0.3 -1.2 -0.8
C -1.4 -0.2 -0.5
C -0.2 -0.2 0.3
N 0.6 0.3 1.2
O -0.1 1.3 1.9
C 0.8 1.9 2.7
F 1.6 2.8 2.0
H 0.7 -2.2 -3.4
H -0.2 -0.9 -3.7
H -0.4 -2.3 -0.5
H -2.3 -0.6 -0.1
H -1.5 0.6 -1.2
H 0.2 2.5 3.4
H 1.5 1.2 3.1

Saddle point (Å), 190 kJ/mol above the start
N -0.7 -2.4 -2.5
O 0.3 -1.7 -1.9
C 0.0 -1.6 -0.5
C -0.9 -0.5 -0.0
C 0.6 -0.4 0.2
N 1.5 0.2 0.6
O -0.3 2.7 1.1
C 0.6 3.0 2.0
F 0.4 2.5 3.3
H -1.1 -1.7 -3.2
H -0.2 -3.1 -3.0
H 0.0 -2.5 0.0
H -1.3 0.2 -0.8
H -1.5 -0.7 0.8
H 1.6 2.6 1.7
H 0.7 4.1 2.1

Product (Å), -125 kJ/mol from the start
N -0.6 -2.2 -2.0
O 0.5 -1.5 -1.3
C 0.3 -1.6 0.0
C -0.6 -0.5 0.7
C 0.8 -0.5 0.9
N 1.9 -0.0 1.3
O -1.0 2.8 -0.4
C -0.3 3.4 0.4
F 0.1 2.8 1.6
H -1.0 -1.4 -2.6
H -0.1 -2.8 -2.7
H 0.2 -2.6 0.4
H -1.0 0.3 0.0
H -1.3 -0.8 1.5
H 1.7 0.8 1.9
H 0.2 4.3 0.3

Changing bonds at start, saddle and product (Å; atoms numbered as listed): N6–O7 1.42, 3.07, 4.40; C8–H15 1.09, 1.10, 3.58; N6–H15 3.18, 2.59, 1.02